[3,3] sigmatropic shift, calculated (gas phase, no zero-point energy; ±0.6 kcal/mol)

(barrier, reaction energy; kcal/mol)
- C=CC(C=C)OC(C)=N → C=C/C=C\CNC(C)=O: 37.5, -19.6
- C=CC(O)OC(C)=N → CC(=O)NC/C=C/O: 43.8, -9.9
- C=CC(OC(C)=N)C1CCC1 → CC(=O)NC/C=C/C1CCC1: 37.4, -15.9
- C#CC(C=C)OC(C)=N → C=CC=C=CNC(C)=O: 41.6, -24.4
- C=CC(C)OC(C)=N → C/C=C/CNC(C)=O: 37.7, -15.5
- C=CC(OC(C)=N)OC(F)(F)F → CC(=O)NC/C=C/OC(F)(F)F: 39.7, -13.0